Calculated barriers (gas phase, electronic energies; closed-shell steps only; ±0.6 kcal/mol)

CC[C:1](C)([CH2:2]S)[CH2:3][Cl:4]>>CC[C:1](C)([CH2:3][CH2:2]S)[Cl:4]
broken C1–C2, C3–Cl4; formed C1–Cl4, C2–C3
Ea = 70.0 kcal/mol

CC[C:1](C)(CCl)[CH2:2][SH:3]>>CC[CH:1](C)CCl.[CH2:2]=[S:3]
broken C1–C2, S3–H4; formed C1–H4
Ea = 80.8 kcal/mol

C[CH2:1][C:2](C)(CCl)[CH2:3][SH:4]>>C/[C:2](CCl)=[CH:3]/[SH:4].C[CH3:1]
broken C1–C2, C3–H5, S4–H6; formed C1–H6, S4–H5
Ea = 82.6 kcal/mol

CCC(C)(CCl)[CH2:1][SH:2]>>CCC(C)(CCl)[CH:1]=[S:2].[H:3][H:4]
broken C1–H3, S2–H4; formed H3–H4
Ea = 86.5 kcal/mol